[R]COC(=O)CCF ([1,3] hydrogen shift): calculated barriers against R (electronic energies, gas phase; closed-shell steps only; lowest routes found; from a machine-learned potential, ±0.02 eV)

R = silyl: O=C(CCF)OC[SiH3] → O/C(=C\CF)OC[SiH3]

barrier, eV
COC(=O)CCF → CO/C(O)=C/CF: 3.14
O=C(CCF)OCO → OCO/C(O)=C/CF: 3.15
O=C(CCF)OC[SiH3] → O/C(=C\CF)OC[SiH3]: 3.17
CN(C)COC(=O)CCF → CN(C)CO/C(O)=C/CF: 3.23
O=C(O)COC(=O)CCF → O=C(O)CO/C(O)=C/CF: 3.31